Computed barriers and reaction energies (gas phase, electronic energies; products apart)

C/[N:1]=[C:2]1\CCCC1C[SiH3:3] → C[N:1]1[C@@H:2]2CCC[C@H]2C[SiH2:3]1 (rearrangement): broken Si3-H4; formed N1-Si3, C2-H4; Ea = 49 ± 1 kcal/mol; ΔE -21 ± 1 kcal/mol

C/[N:1]=C1\CCC[CH:2]1[CH2:3][SiH3:4] → C[NH:1]C1=[CH:2]CCC1.[CH2:3]=[SiH2:4] (fragmentation): broken C2-C3, Si4-H5; formed N1-H5; Ea = 65 ± 1 kcal/mol; ΔE 46 ± 1 kcal/mol

C/[N:1]=C1\CCC[CH:2]1C[SiH3] → C[NH:1]C1=[C:2](C[SiH3])CCC1 ([1,3] hydrogen shift): broken C2-H3; formed N1-H3; Ea = 75 ± 1 kcal/mol; ΔE 3 ± 1 kcal/mol

C/[N:1]=C1\C[CH2:2][CH2:3][CH:4]1C[SiH3] → C[NH:1]/C(C[CH:2]=[CH2:3])=[CH:4]/C[SiH3] (rearrangement): broken C2-H5, C3-C4; formed N1-H5; Ea = 92 ± 2 kcal/mol; ΔE 21 ± 1 kcal/mol

---

CC(C)([O+:2]1[BH2-][CH:1]1O)[SH:3] → CC1(C)[O:2][BH2-][CH:1](O)[SH+:3]1 ([1,3] shift of a group): broken C1-O2; formed C1-S3; Ea = 3 ± 1 kcal/mol; ΔE -10 ± 1 kcal/mol

CC(C)(S)[O+:3]1[BH2-:1][CH:2]1O → CC(C)(S)[O:3][BH:1][CH2:2]O (rearrangement): broken B1-H4, C2-O3; formed C2-H4; Ea = 11 ± 1 kcal/mol; ΔE -41 ± 1 kcal/mol

C[C:3](C)([O+:2]1C(O)[BH2-:1]1)[SH:4] → C[C:3](C)=[S:4].OC1[BH:1][O:2]1.[H:5][H:6] (fragmentation): broken B1-H5, O2-C3, S4-H6; formed H5-H6; Ea = 39 ± 1 kcal/mol; ΔE 24 ± 1 kcal/mol

C[C:2](S)([O+:1]1[BH2-]C1O)[CH3:3] → C[C:2](S)=[CH2:3].OC1[BH2-][OH+:1]1 (fragmentation): broken O1-C2, C3-H4; formed O1-H4; Ea = 52 ± 1 kcal/mol; ΔE 18 ± 1 kcal/mol